Loss of formaldehyde, calculated barrier and reaction energy (gas phase, electronic energies; products apart; closed-shell steps only; from a machine-learned potential, ±0.5 kcal/mol)

barrier, reaction energy in kcal/mol
- C[Si](C)(C)C(O)C(=O)CO → C=O.C[Si](C)(C)C(O)C=O: 104.3, 25.3
- CCC(=N)C(C)CO → C/C=C(/N)CC.C=O: 41.6, 23.8
- COCC(O)C(=O)CO → C=O.COCC(O)C=O: 108.0, 26.2
- C=C=C(F)[C@H](OC)[C@@H](C)N → C=C/C(F)=C\C(C)N.C=O: 48.7, -7.5
- O=C(O)CC(O)C(=O)CO → C=O.O=CC(O)CC(=O)O: 106.8, 25.9
- CC(C)C(O)C(=O)CO → C=O.CC(C)C(O)C=O: 105.1, 23.9